Loss of formaldehyde: 25 computed examples (electronic energies, gas phase; relative to separate molecules; products apart, ions in contact; closed-shell steps only)

barrier, reaction energy in kcal/mol
C=[N+]=[N-].COC(=O)CS(=O)(=O)Cl | C=O.COC(=O)CS(=O)Cl.N#N | 52.7 ± 0.9 | -43.8 ± 0.9
COCC(=O)N(C)COC | C/N=C(\COC)OC.C=O | 86.6 ± 0.7 | +31.6 ± 0.7
CN(CCCO)C(=O)CS | C=O.CCN(C)C(=O)CS | 94.9 ± 0.7 | +19.4 ± 0.7
C=CCCS(=O)(=O)Cl.C=[N+]=[N-] | C=CCCS(=O)Cl.C=O.N#N | 50.4 ± 2.2 | -41.1 ± 0.8
COCN(C)C(C)=O | C=O.CC(=O)N(C)C | 72.5 ± 0.6 | +12.8 ± 0.6
COCC(=O)N(C)COC | C=O.COCC(=O)N(C)C | 76.7 ± 0.7 | +13.6 ± 0.7
CN=C(CO)CO | C/N=C\CO.C=O | 104.5 ± 0.5 | +25.4 ± 0.5
C=C=NC(C#CF)CO | C=C=NC=C=CF.C=O | 44.8 ± 0.6 | +8.3 ± 0.6
COCO/C=[O+]\C | C=O.CO/C=[O+]\C | 62.1 ± 0.3 | +5.2 ± 0.3
COCC(=O)N(C)CC1CC1 | C=C(O)N(C)CC1CC1.C=O | 70.9 ± 0.8 | +31.2 ± 0.8
CC/C=C(/CN)CO | C=O.CC/C=C/CN | 87.5 ± 0.6 | +18.7 ± 0.6
CN(C)C(=O)CO | C=O.CN(C)C=O | 98.8 ± 0.5 | +23.4 ± 0.5
CC(=O)N(C)CCCO | C=O.CCN(C)C(C)=O | 92.1 ± 0.6 | +19.6 ± 0.6
CN(C)C(=O)CCCO | C=O.CCC(=O)N(C)C | 94.6 ± 0.7 | +21.2 ± 0.6
CN(C)C(=O)CCO | C=O.CC(=O)N(C)C | 99.9 ± 0.6 | +21.7 ± 0.6
CC(=O)N(C)CCO | C=O.CC(=O)N(C)C | 105.3 ± 0.6 | +21.9 ± 0.6
C[NH+](C)[B-](O)(O)C=O | C=O.C[NH+]1C[B-]1(O)O | 76.9 ± 0.6 | +32.5 ± 0.6
C=NC(F)=C=C(S)OC | C=NC(F)C#CS.C=O | 55.0 ± 0.6 | +15.4 ± 0.7
COC(=O)/C(=C/Cl)CN | C=O.NC/C([C]O)=C\Cl | 105.9 ± 0.6 | +82.1 ± 0.6
COCO/C=[O+]\C | C=O.C[O+](C)C=O | 71.2 ± 0.4 | +22.1 ± 0.3
CC(C)C(CO)N=C=O | C=O.CC(C)/C=N/C=O | 71.3 ± 0.6 | +36.2 ± 0.6
COC(=O)CC(=O)N(C)CCF | C=O.CN(CCF)C(=O)C[C]O | 111.7 ± 0.8 | +83.4 ± 0.8
COCN1C(=N)CCOC1C | C=O.CC1OCCC(=N)N1C | 73.5 ± 0.8 | +12.2 ± 0.8
CN(CCO)C(=O)CCO | C=C(O)N(C)CCO.C=O | 48.4 ± 0.7 | +46.1 ± 0.7
CCC(C)C(=O)CO | C=O.CCC(C)C=O | 107.9 ± 0.3 | +26.9 ± 0.3